Loss of isocyanic acid: 12 computed examples (electronic energies, gas phase; products apart; closed-shell steps only)

reaction energy, barrier in eV
COC1(N=C=O)CC1 → COC1=CC1.N=C=O: +1.88 ± 0.02, 2.90 ± 0.02
O=C(Cl)C12CN1C2=O → C#CC(=O)Cl.N=C=O: -0.52 ± 0.02, 3.28 ± 0.02
O[C@@](Cl)(CCl)[C@@H]1NO1 → N=C=O.OC(Cl)CCl: -2.26 ± 0.02, 1.95 ± 0.09
CCC(O)(CC(N)=O)OC → CCC(C)(O)OC.N=C=O: +0.83 ± 0.03, 3.95 ± 0.03
C=C(N)CN=C=O → N=C1CC1.N=C=O: +1.57 ± 0.02, 2.76 ± 0.02
C=C(C)C(=C)C(=N)C(N)=O → C=C(C)C(=C)C=N.N=C=O: +0.81 ± 0.03, 3.80 ± 0.03
NC(=O)SC1=NCOC(F)O1 → FC1OCN=C(S)O1.N=C=O: +0.51 ± 0.03, 2.01 ± 0.03
COC(O)CC(N)=O → COC(C)O.N=C=O: +0.81 ± 0.02, 3.98 ± 0.02
COC(O)(CC(N)=O)C1CC1 → COC(C)(O)C1CC1.N=C=O: +0.74 ± 0.03, 4.01 ± 0.03
COC(=C=C=O)C(N)=O → COC#CC=O.N=C=O: +1.64 ± 0.03, 3.63 ± 0.03
CCC(C)(CC(=N)O)OC → CCC(C)(C)OC.N=C=O: +0.17 ± 0.03, 3.66 ± 0.03
COC(O)(CC(N)=O)N(C)C → COC(C)(O)N(C)C.N=C=O: +0.87 ± 0.03, 3.93 ± 0.03